Addition, calculated barrier and reaction energy (electronic energies, gas phase; relative to separate molecules; closed-shell steps only)

barrier, reaction energy in kcal/mol
C=C1CCC=N1.CPC1=C2[CH-][NH+]21 → C=C1CC[C@@H]([C@]23[CH-][N+]2=C3PC)N1: 3 ± 1, -44 ± 1
N#CC1=NNS1.N/C=C/NO → N#C[C@@]1([C@H](C=N)NO)NNS1: 22 ± 1, -10 ± 1
CC1(Cl)C=CO1.O=N/C(S)=C/F → C[C@@]1(Cl)C[C@@H]([C@H](F)C(=S)N=O)O1: 23 ± 1, -29 ± 2
NC(S)CO.OC1NNC1=S → N[C@@H](CO)S[C@@]1([S-])[NH2+]N[C@@H]1O: 31 ± 1, -8 ± 1
CP(C)CS.O=c1oscc1O → CP(C)CSC1(O)OSC=C1O: 36 ± 1, +6 ± 1
CC(P)C#N.CCN1CN1 → CCN1CN1C(=N)C(C)P: 57 ± 1, -10 ± 1